Lowest calculated barriers found (gas phase, no zero-point energy; reactants and products apart; machine-learned potential)

# N.N#CBr

| product | barrier (kcal/mol) | reaction energy (kcal/mol) |
|---|---|---|
| N=C(N)Br | 44.2 ± 0.3 | -22.8 ± 0.3 |
| NBr.[C-]#[NH+] | 71.9 ± 2.0 | 32.6 ± 0.3 |
| C#N.NBr | 74.4 ± 2.0 | 17.4 ± 0.3 |